Addition: 15 computed examples (electronic energies, gas phase; relative to separate molecules; closed-shell steps only; machine-learned potential)

(reaction energy, barrier; kJ/mol)
[CH2-][S+](C)C.[SiH3]C1=CC1 → [CH2-][S+](C)CC1CC1[SiH3]: -193 ± 2, 36 ± 2
C/C=C/C=C=S.C=C(N)PF → C/C=C/C=C(/S)CC(=N)PF: -106 ± 3, 58 ± 3
C=C1CC1(C)F.S=CC1CCS1 → C[C@]1(F)C=C1C[C@@H](S)[C@@H]1CCS1: -98 ± 4, 86 ± 4
C#Cc1nson(N=O)s1.S=C1C=CC1 → O=NN1O[S+]=NC(=C=CC2C=C([S-])C2)S1: 46 ± 10, 88 ± 5
CC(C)(C)NS.CN1CC1=C=O → CN1CC1C(=O)SNC(C)(C)C: -224 ± 4, 110 ± 4
C=CC(Cl)N=C.C=CC([SiH3])=S → C=N/C(Cl)=C/CC(C)C([SiH3])=S: -115 ± 3, 114 ± 3
C1=NC=NCC1.S=C1[C@H]2C[C@@]12Cl → S[C@]1(C2N=CCC=N2)[C@H]2C[C@]21Cl: -82 ± 4, 123 ± 4
FCSN=S.NC(O)C(F)=S → NC(OSNSCF)C(F)=S: -89 ± 3, 178 ± 9
CC(Br)=C=O.O=c1[nH]occ1O → C[C@](Br)(C=O)[C@H]1ONC(=O)C1=O: -99 ± 4, 203 ± 4
Cc1nc[nH]c1N.O=C=CC=S → Cc1ncn(C(=O)CC=S)c1N: -101 ± 4, 208 ± 4
NOCN1CO1.O=C(Cl)/N=C\Cl → NOCN1O[C@H]1[C@@H](Cl)/N=C(\O)Cl: -60 ± 4, 217 ± 4
CC/C(P)=N/P.CSNC=O → CC/C(P)=N\POCNSC: -50 ± 3, 226 ± 3
C=C(S)C1CC1.CSC#CCN → CSC#CCNC(C)(S)C1CC1: -73 ± 4, 248 ± 4
CC#CSOC.CC(N)O → COS[C][C@H](C)C[C@@H](N)O: -28 ± 3, 251 ± 3
C1=CNOCC1.NNC[SiH3] → NN(C[SiH3])C1CCONC1: -82 ± 3, 350 ± 3